Calculated reactions, lowest barriers found (gas phase, no zero-point energy; relative to separate molecules; machine-learned potential)

C1=C[SiH2]NN=1
* N#CC1N[SiH2]1, Ea = 74 ± 9 kJ/mol, ΔE = -206 ± 2 kJ/mol
* [c-]1c[siH][nH][nH+]1, Ea = 209 ± 1 kJ/mol, ΔE = -21 ± 2 kJ/mol
* N=[N+]=CC=[SiH-], Ea = 228 ± 2 kJ/mol, ΔE = 51 ± 1 kJ/mol


N=C/C(Br)=C/S.PN1CNC1
* SC/C(Br)=C\NPN1CNC1, Ea = 133 ± 3 kJ/mol, ΔE = -118 ± 3 kJ/mol
* N=C[C@H](Br)[C@@H](S)PN1CNC1, Ea = 266 ± 3 kJ/mol, ΔE = -99 ± 3 kJ/mol


C/C=C1\C(=C/Cl)COC1O
* C/C=C(C=O)\C(=C/Cl)CO, Ea = 189 ± 3 kJ/mol, ΔE = -10 ± 3 kJ/mol